Reactions found by calculation (gas phase, no zero-point energy; products apart)

O=C1O[CH:2](N=[O:1])[SiH2:3]1 → O=C1O[CH:2]=N[O:1][SiH2:3]1 ([1,3] shift of a group): broken C2-Si3; formed O1-Si3; ΔE -2.11 ± 0.02 eV   Ea = 0.81 ± 0.02 eV

O=NC1[O:1][C:2](=O)[SiH2:3]1 → O=NC1[O:1][SiH2:3]1.[O+]#[C-:2] (loss of carbon monoxide): broken O1-C2, C2-Si3; formed O1-Si3; ΔE 0.09 ± 0.02 eV   Ea = 1.08 ± 0.02 eV

O=N[CH:1]1[O:2][C:3](=O)[SiH2:4]1 → O=N[CH:1]=[SiH2:4].O=[C:3]=[O:2] (retro-[2+2] cycloaddition): broken C1-O2, C3-Si4; ΔE 0.34 ± 0.02 eV   Ea = 1.51 ± 0.02 eV

O=N[CH:1]1[O:2][C:3](=O)[SiH2:4]1 → O=N[CH:1]=[O:2].O=[C:3]=[SiH2:4] (retro-[2+2] cycloaddition): broken C1-Si4, O2-C3; ΔE 1.58 ± 0.09 eV   Ea = 1.60 ± 0.02 eV

O=C1O[CH:2](N=[O:1])[SiH2]1 → O=C1O/[C:2](=N/[OH:1])[SiH2]1 ([1,3] hydrogen shift): broken C2-H3; formed O1-H3; ΔE -0.72 ± 0.02 eV   Ea = 2.32 ± 0.02 eV

C1=C(C(=[NH:1])[OH:2])CC1 → C1=C(C([NH2:1])=[O:2])CC1 ([1,3] hydrogen shift): broken O2-H3; formed N1-H3; ΔE -0.42 ± 0.02 eV   Ea = 1.54 ± 0.02 eV

N=C(O)C1=C[CH2:1][CH2:2]1 → N=C(O)C(C=[CH2:1])=[CH2:2] (ring opening): broken C1-C2; ΔE -0.29 ± 0.02 eV   Ea = 1.54 ± 0.02 eV

C1=C([C:2](=[NH:1])[OH:3])CC1 → C1=C([C:2]#[N:1])CC1.[OH2:3] (loss of water): broken N1-H4, C2-O3; formed O3-H4; ΔE 0.44 ± 0.02 eV   Ea = 2.91 ± 0.02 eV

N=[C:1]([OH:2])[C:3]1=CCC1 → C1=[CH:3]CC1.N=[C:1]=[O:2] (loss of isocyanic acid): broken C1-C3, O2-H4; formed C3-H4; ΔE 0.41 ± 0.02 eV   Ea = 3.54 ± 0.02 eV

OC(C1=C[CH2:2]C1)=[NH:1] → O/C(=C1/C=[CH:2]C1)[NH2:1] ([1,5] hydrogen shift): broken C2-H3; formed N1-H3; ΔE 0.66 ± 0.02 eV   Ea = 4.03 ± 0.02 eV

O[C:2](=[NH:1])[C:3]1=CCC1 → C1=[CH:3]CC1.O[C:2]#[N:1] (fragmentation): broken N1-H4, C2-C3; formed C3-H4; ΔE 1.48 ± 0.02 eV   Ea = 4.71 ± 0.02 eV